Substituent effects on [R]C=CNCC=C (loss of propene), calculated (electronic energies, gas phase; products apart; closed-shell steps only; lowest routes found; machine-learned potential)

R = ethynyl: C#C/C=C/NCC=C → C#CC=C=N.C=CC

| R | barrier (kJ/mol) | reaction energy (kJ/mol) |
|---|---|---|
| acetoxy | 258 ± 3 | +108 ± 3 |
| hydroxy | 259 ± 2 | +110 ± 2 |
| acetamido | 259 ± 3 | +102 ± 3 |
| aminomethyl | 260 ± 2 | +84 ± 2 |
| methylthio | 260 ± 2 | +90 ± 2 |
| H | 266 ± 2 | +86 ± 2 |
| silyl | 269 ± 2 | +77 ± 2 |
| dimethylphosphino | 269 ± 3 | +83 ± 3 |
| 2-hydroxyethyl | 269 ± 3 | +89 ± 3 |
| ethynyl | 272 ± 3 | +99 ± 2 |
| difluoromethyl | 275 ± 3 | +100 ± 3 |
| 4-chlorophenyl | 281 ± 4 | +91 ± 4 |